Cycloaddition, calculated barrier and reaction energy (electronic energies, gas phase; relative to separate molecules; machine-learned potential, ±0.8 kcal/mol)

barrier, reaction energy in kcal/mol
O/C=C\Oc1ccccc1.O=[O+][O-] | O/C=C\OC1=C[C@H]2OOO[C@H]2C=C1 | 11 | -24
O/C=C\c1ccccc1.O=[O+][O-] | O/C=C\[C@]12C=CC=C[C@H]1OOO2 | 13 | -22
O/C=C\c1ccccc1.O=[O+][O-] | O/C=C\C1=CC=C[C@H]2OOO[C@@H]12 | 13 | -26
C#[N+][O-].O/C=C\c1ccc(C(F)(F)F)cc1 | O/C=C\[C@]12C=CC(C(F)(F)F)=C[C@H]1ON=C2 | 25 | -7
O/C=C/c1ccc(Cl)cc1.O=[O+][O-] | O/C=C/[C@]12C=CC(Cl)=C[C@H]1OOO2 | 13 | -21
C=P.O/C=C\c1ccncc1 | O[C@H]1C=C2C=CN=C[C@@H]2PC1 | 19 | -15